Computed reactions and their energies (gas phase, electronic energies; products apart; from a machine-learned potential, ±0.5 kcal/mol)

CC(=O)C(O)/C=C\C=O
  CC(=O)/C(O)=C/C=C\O   energy change -2 kcal/mol  ([1,5] hydrogen shift)
  CC(=O)[C@@H]1O[C@H]1/C=C\O   energy change 16 kcal/mol
  CC(=O)O/C=C\C=C\O   energy change -6 kcal/mol  ([1,5] shift of a group)
  C[C@@]12OC=C[C@@H](O1)[C@H]2O   energy change 18 kcal/mol
  CC1=C(O)C=CC(O)O1   energy change 0 kcal/mol
  C[C@@]1(O)[C@H](C=C=O)[C@@H]1O   energy change 22 kcal/mol
  CC=O.O=C=C/C=C\O   energy change 25 kcal/mol  (loss of acetaldehyde)
  C/C(O)=C(O)/C=C\C=O   energy change 2 kcal/mol  ([1,3] hydrogen shift)
  C=C=O.O=CC/C=C/O   energy change 28 kcal/mol  (loss of ketene)